Substituent effects on [R]c1ccco1 with methaniminium (addition), calculated (gas phase, no zero-point energy; relative to the pair in contact; lowest routes found; ±0.6 kcal/mol)

R = fluoromethyl: C=[NH2+].FCc1ccco1 → NCC1C=CC(CF)=[O+]1

barrier relative to R = H, reaction energy (kcal/mol)
- chloromethyl  -1.1  -6.8
- fluoromethyl  +4.8  +1.8
- hydroxymethyl  +5.2  +3.6
- 4-methylphenyl  +3.4  -13.5
- allyl  -0.6  -5.4
- H  0.0  -1.7
(R = H: 2.3 kcal/mol)